[1,5] hydrogen shift: 10 computed examples (gas phase, no zero-point energy; closed-shell steps only; from a machine-learned potential)

reaction energy, barrier in kcal/mol
CC(C)=C=C/C=N\O → CC(C)=C/C=C\N=O: 0.4 ± 2.1, 29.8 ± 0.6
CCC1=C(C#N)C1 → C/C=C1/CC1=C=N: 20.0 ± 0.5, 68.3 ± 0.5
CC1=CC=C=C1O → C=C1C=CC=C1O: -64.7 ± 2.0, 63.6 ± 2.0
S=C/C=C\C=S → S=C=C/C=C\S: 3.5 ± 0.5, 25.7 ± 0.4
C/C(P)=C(\Cl)C=O → CC(=P)/C(Cl)=C\O: 6.6 ± 0.5, 20.9 ± 0.5
N=NC(NO)SC#CCl → [NH2+]=NC(N[O-])SC#CCl: 18.1 ± 0.7, 20.1 ± 0.7
C=C(F)C(=C)C#CNO → C=C(F)C(C)=C=C=NO: -6.9 ± 0.6, 60.1 ± 0.6
CCC1=C(C#N)C1 → C/C=C1\CC1=C=N: 20.4 ± 0.5, 67.3 ± 0.5
C=C/N=N\C(=O)Cl → C=C=N/N=C(\O)Cl: 3.6 ± 0.5, 43.2 ± 0.5
CC(C)=C=C=S → C=C(C)C#CS: 6.1 ± 0.4, 56.8 ± 0.4